Addition, calculated barrier (electronic energies, gas phase; relative to separate molecules; closed-shell steps only; ±0.6 kcal/mol)

(barrier; kcal/mol)
CC(=N)C(F)F.NN → CC(N)(NN)C(F)F: 40
C=CO.N=CCCN → NCCC(N)CC=O: 19
CP(C)C.N=CCC=O → CP(C)CC(O)CC=N: 76
CC(=N)Br.CO → COC(C)(N)Br: 44
C=C(C)C(C)=N.C=P(C)(C)C → C=C(C)C(=C)NP(C)(C)(C)C: 20
C/N=C/C(=O)Br.C=C1[C@@H]2N[C@]12O → C=N[C@@H](C(=O)Br)[C@@]1(C)[C@@H]2N[C@@]21O: 41